[1,2] hydrogen shift, calculated (gas phase, electronic energies; closed-shell steps only; machine-learned potential)

(barrier, reaction energy; kcal/mol)
COC(S)=C(N)N>>COC([S-])C(N)=[NH2+]  35.9 ± 0.5  3.5 ± 0.5
C[C@@H](O)[C@@H](C/C=N\S)C(F)=S>>C[C@@H](O)[C@@H](C/C=[NH+]\[S-])C(F)=S  46.1 ± 0.8  1.4 ± 0.8
ClCSC1=CNO1>>ClC/[S+]=C1\C[N-]O1  46.4 ± 0.5  26.0 ± 0.5
CCC(F)C(=O)N(C)O>>CCC(F)C(=O)[NH+](C)[O-]  55.6 ± 0.6  28.5 ± 0.6
C=C(OC)[C@@]1(/C=N/C)[C@@H]2CN21>>C=C(OC)C1(/C=N/C)[C-]2C[NH+]21  56.8 ± 0.8  38.4 ± 0.8
CC(CN)C/N=N\C=N/CN>>CC(/C=[NH+]/[N-]/C=N\CN)CN  58.6 ± 0.8  0.6 ± 0.8
O=Nc1[c-][nH+]cs1>>O=NC1=C=NCS1  64.8 ± 2.1  16.3 ± 2.1
C#C/C(=N\C)C(C)CP>>C#C[C-]([NH+]=C)C(C)CP  69.0 ± 0.6  26.6 ± 0.7
CC1N=C(F)S1>>CC1=[NH+][C-](F)S1  70.3 ± 0.4  38.0 ± 0.4
C=NN(C)/C(C)=N/C>>[CH]NN(C)/C(C)=N/C  84.2 ± 0.6  43.2 ± 0.6